Calculated start, saddle point and product (gas phase, electronic energies; from a machine-learned potential, ±0.6 kcal/mol)

C[C@@H]1C[C@H]2CN[C@@H]1C2 → CC1=CCC(CN)C1

Start (Å)
C -0.50 -0.54 2.27
C -0.55 0.24 0.97
C -1.24 -0.54 -0.18
C -0.18 -0.55 -1.29
C -0.01 0.89 -1.78
N 0.66 1.58 -0.64
C 0.84 0.52 0.37
C 1.10 -0.74 -0.47
H 0.04 -1.48 2.15
H -0.00 0.03 3.06
H -1.50 -0.78 2.61
H -1.04 1.20 1.14
H -1.48 -1.56 0.14
H -2.17 -0.07 -0.51
H -0.36 -1.27 -2.08
H 0.60 0.94 -2.68
H -0.97 1.35 -2.00
H 1.57 1.90 -0.94
H 1.59 0.81 1.10
H 2.02 -0.67 -1.06
H 1.11 -1.66 0.11

Saddle point (Å), 70.4 kcal/mol above the start
C -0.62 -0.45 2.35
C -0.53 0.19 0.99
C -1.20 -0.68 -0.12
C -0.20 -0.60 -1.28
C -0.06 0.85 -1.73
N 0.53 1.52 -0.51
C 0.88 0.35 0.43
C 1.13 -0.80 -0.54
H -0.25 -1.50 2.37
H -0.05 0.11 3.10
H -1.65 -0.48 2.70
H -0.31 1.75 0.19
H -1.30 -1.73 0.19
H -2.19 -0.33 -0.41
H -0.39 -1.28 -2.11
H 0.63 0.95 -2.56
H -1.00 1.33 -1.97
H 1.27 2.19 -0.73
H 1.65 0.64 1.12
H 2.01 -0.69 -1.19
H 1.18 -1.75 -0.02

Product (Å), +4.6 kcal/mol from the start
C -0.83 -0.32 2.58
C -0.18 -0.48 1.25
C -0.99 -0.67 -0.00
C 0.05 -0.58 -1.15
C -0.08 0.72 -1.93
N 0.25 1.88 -1.10
C 1.13 -0.51 0.99
C 1.43 -0.71 -0.47
H -1.46 -1.19 2.81
H -0.10 -0.21 3.38
H -1.49 0.55 2.59
H -0.32 1.89 -0.27
H -1.50 -1.63 0.01
H -1.77 0.09 -0.10
H -0.11 -1.39 -1.86
H 0.62 0.71 -2.77
H -1.10 0.77 -2.35
H 0.07 2.73 -1.60
H 1.90 -0.42 1.74
H 2.12 0.04 -0.84
H 1.88 -1.69 -0.65

Changing bonds at start, saddle and product (Å; atoms numbered as listed): C2–H12 1.09, 1.77, 2.83; N6–C7 1.48, 1.54, 3.29; N6–H12 2.49, 1.12, 1.01


CC[C@@H]1CO[C@@H](F)O1 → C/C=C/COC(O)F

Start (Å)
C -1.38 -0.64 -1.75
C -0.46 -1.08 -0.61
C -0.31 -0.01 0.44
C 0.58 1.17 0.03
O 1.82 0.88 0.69
C 1.46 0.24 1.85
F 1.11 1.18 2.80
O 0.37 -0.55 1.59
H -1.48 -1.42 -2.50
H -1.00 0.25 -2.25
H -2.37 -0.40 -1.37
H 0.54 -1.33 -0.99
H -0.85 -1.98 -0.14
H -1.30 0.34 0.77
H 0.20 2.12 0.37
H 0.78 1.20 -1.04
H 2.28 -0.34 2.25

Saddle point (Å), 67.6 kcal/mol above the start
C -1.61 -1.07 -1.61
C -0.35 -0.50 -1.00
C -0.39 0.63 -0.18
C 0.85 1.40 0.19
O 1.82 0.51 0.71
C 1.25 -0.19 1.80
F 1.31 0.66 2.90
O -0.01 -0.53 1.56
H -1.52 -2.15 -1.75
H -1.82 -0.63 -2.58
H -2.47 -0.89 -0.96
H 0.59 -0.69 -1.51
H -0.15 -0.94 0.19
H -1.34 1.00 0.18
H 0.60 2.18 0.92
H 1.28 1.85 -0.70
H 1.93 -1.01 2.00

Product (Å), +13.4 kcal/mol from the start
C -1.66 -0.92 -1.94
C -0.54 -0.38 -1.11
C -0.60 0.75 -0.41
C 0.51 1.32 0.41
O 1.62 0.43 0.53
C 1.67 -0.27 1.71
F 1.91 0.58 2.75
O 0.50 -0.92 2.03
H -1.94 -1.92 -1.62
H -1.36 -0.99 -2.99
H -2.54 -0.28 -1.88
H 0.39 -0.94 -1.10
H -0.01 -1.05 1.22
H -1.51 1.35 -0.43
H 0.15 1.60 1.40
H 0.90 2.23 -0.06
H 2.52 -0.94 1.64

Bond lengths, start to saddle to product (Å; atoms in order): C2–H13 1.09, 1.29, 2.48; C3–O8 1.44, 2.12, 3.15; O8–H13 2.55, 1.44, 0.96


CC(C)P(C)F → C=PC(C)C.F (loss of hydrogen fluoride)

Start (Å)
C 0.90 0.71 0.78
C 0.11 -0.55 0.46
C 1.03 -1.76 0.34
P -0.94 -0.47 -1.05
C -1.76 1.14 -0.82
F 0.18 -0.01 -2.12
H 1.55 0.98 -0.06
H 0.26 1.57 0.99
H 1.53 0.55 1.65
H -0.62 -0.74 1.26
H 1.59 -1.90 1.27
H 1.75 -1.61 -0.47
H 0.47 -2.67 0.14
H -2.43 1.33 -1.66
H -1.04 1.96 -0.74
H -2.36 1.10 0.09

Saddle point (Å), 64.7 kcal/mol above the start
C 0.52 0.59 1.17
C -0.05 -0.67 0.52
C 1.04 -1.68 0.18
P -1.12 -0.43 -0.95
C -1.63 1.20 -0.95
F 0.49 0.43 -2.02
H 1.15 1.13 0.46
H -0.25 1.26 1.53
H 1.15 0.30 2.02
H -0.76 -1.14 1.22
H 1.58 -1.97 1.09
H 1.75 -1.24 -0.51
H 0.63 -2.58 -0.27
H -2.47 1.44 -1.58
H -0.40 1.12 -1.72
H -1.42 1.88 -0.14

Product (Å), +37.4 kcal/mol from the start
C 0.28 0.52 1.31
C -0.25 -0.74 0.65
C 0.90 -1.65 0.18
P -1.43 -0.53 -0.76
C -1.59 1.11 -0.97
F 1.26 1.07 -2.22
H 0.88 1.11 0.60
H -0.52 1.15 1.69
H 0.93 0.26 2.14
H -0.83 -1.31 1.39
H 1.53 -1.92 1.02
H 1.51 -1.13 -0.55
H 0.52 -2.56 -0.28
H -2.24 1.46 -1.76
H 0.37 0.93 -2.01
H -1.12 1.88 -0.37

Bond lengths, start to saddle to product (Å; atoms in order): P4–F6 1.61, 2.12, 3.45; C5–H15 1.09, 1.45, 2.23; F6–H15 2.69, 1.17, 0.93